Calculated reactions, lowest barriers found (gas phase, electronic energies; reactants and products apart; closed-shell steps only; machine-learned potential)

reactant: C#C[C@@H]1N[C@H]2C[C@@H]12
product: C#C.C1=N[C@H]2C[C@@H]12
reaction energy: +28.4 ± 0.5 kcal/mol
barrier: 83.0 ± 0.6 kcal/mol

reactant: C=C(CC)CS
product: CCC1(C)CS1
reaction energy: -5.5 ± 0.4 kcal/mol
barrier: 51.4 ± 0.4 kcal/mol

reactant: C=C(CC)CS
product: CCC1(S)CC1
reaction energy: +6.2 ± 0.4 kcal/mol
barrier: 72.5 ± 2.1 kcal/mol

reactant: C=C(CC)CS
product: CC/C(C)=C\S
reaction energy: -2.0 ± 0.4 kcal/mol
barrier: 77.7 ± 0.4 kcal/mol

reactant: C=C(CC)CS
product: C=C(C=S)CC.[H][H]
reaction energy: +30.1 ± 0.4 kcal/mol
barrier: 86.4 ± 0.4 kcal/mol

reactant: C=C1C2C(=O)N12.OC#CCP
product: C[C@@]1(C(=C=O)CP)[C@@H]2C(=O)N21
reaction energy: -63.6 ± 0.8 kcal/mol
barrier: 18.0 ± 0.8 kcal/mol

reactant: C=C1C2C(=O)N12.OC#CCP
product: O=C=C(CP)C[C@@H]1[C@@H]2C(=O)N12
reaction energy: -59.6 ± 0.8 kcal/mol
barrier: 25.6 ± 0.8 kcal/mol

reactant: C=C1C2C(=O)N12.OC#CCP
product: O=C=C(CP)C[C@@H]1[C@H]2C(=O)N12
reaction energy: -57.7 ± 0.8 kcal/mol
barrier: 25.6 ± 0.8 kcal/mol